Loss of acetylene, calculated (gas phase, electronic energies; products apart; closed-shell steps only; from a machine-learned potential, ±0.6 kcal/mol)

barrier, reaction energy in kcal/mol
C=CC/C(N)=C(/C)S | C#C.C=C(N)C(C)S | 72.3 | 39.0
C=CSC(C)(C)OC(C)S | C#C.CC(S)OC(C)(C)S | 89.7 | 37.3
C#CN=C=C(C)Cl | C#C.C=C(Cl)C#N | 69.7 | -8.3
C=CN(C#CN)SN | C#C.NC=C=NSN | 62.3 | 26.8
C=CC(C#CC)N=C | C#C.CC#C/C=N\C | 68.5 | 34.4
C#C/C(=C\C)C(C=C)C=C | C#C.C#CC(=C\C)/C=C/C | 68.2 | 31.4
C#CC(=C\N(C)C=C)/N=C\Cl | C#C.C#CC(/C=N\C)/N=C\Cl | 86.2 | 45.9
C=CC/C(F)=N/C(C)CC | C#C.CCC(C)/N=C(/C)F | 126.4 | 36.2